Loss of ethylene: 12 computed examples (electronic energies, gas phase; products apart; closed-shell steps only)

(barrier, reaction energy; kcal/mol)
- CCC(C)(O)/N=C/C(C)(C)O → C/C(O)=N/CC(C)(C)O.C=C: 56.8 ± 0.8, 20.5 ± 0.8
- C=CNC(C=C)CC → C=C.C=CN/C=C/C: 58.2 ± 0.6, 22.0 ± 0.6
- CCC1CCCN=N1 → C1=NNCCC1.C=C: 60.8 ± 0.6, 18.8 ± 0.6
- CCN(C)/C=N/NS → C/N=C/NNS.C=C: 60.9 ± 0.6, 23.0 ± 0.6
- CCC(CS)(OC)C(C)=O → C=C.CO/C(CS)=C(\C)O: 61.6 ± 0.7, 37.9 ± 0.7
- CCN1CCCC1=O → C=C.OC1=NCCC1: 63.8 ± 0.6, 36.2 ± 0.6
- C=C[C@](N)(S)[C@H]1C[C@]1(F)[SiH3] → C=C.NC(=S)[C@H]1C[C@]1(F)[SiH3]: 69.2 ± 0.8, 4.0 ± 0.7
- CCOC(C)N(N)CC → C=C.CCOC(C)NN: 73.5 ± 0.6, 21.2 ± 0.6
- C/C=C1\OCCN1CC → C/C=C1/NCCO1.C=C: 76.8 ± 0.6, 23.0 ± 0.6
- CCN(C)/C=N/NS → C=C.CN/C=N/NS: 81.3 ± 0.6, 25.6 ± 0.6
- CCC(CO)(CCO)N[SiH3] → C=C.OCCC(CO)N[SiH3]: 89.0 ± 2.3, 28.0 ± 0.7
- C=CNC(C=C)C1CCC1 → C=C.C=C/N=C/C1CCC1: 100.8 ± 0.7, 19.4 ± 0.7